Calculated reactions (gas phase, no zero-point energy)

**COC/C=[O+]\[B-](F)(F)F**

| product | barrier (kcal/mol) |
|---|---|
| COC(F)COB(F)F | 34 ± 1 |
| C=C[OH+][B-](F)(F)F.C=O | 63 ± 1 |
| C[O+](C1CO1)[B-](F)(F)F | 73 ± 1 |
| C=C=O.CO.FB(F)F | 73 ± 1 |
| F[B-](F)(F)[O+]=C1COC1.[H][H] | 87 ± 1 |

**CC1=C2OC(O1)C2=S**

| product | barrier (kcal/mol) |
|---|---|
| CC(=O)C1=C([S-])C=[O+]1 | 2 ± 1 |

**C=C=C(CO)C(C)Cl**

| product | barrier (kcal/mol) |
|---|---|
| C=O.CC#CC(C)Cl | 44 ± 1 |
| C=C(Cl)/C(=C\C)CO | 49 ± 1 |
| C#C/C(=C\C)CO.Cl | 50 ± 1 |
| C=CCl.CC#CCO | 60 ± 1 |
| C#CC(=C)C(C)Cl.O | 68 ± 1 |
| CC1=C(C(C)Cl)CO1 | 77 ± 1 |
| CC(Cl)C1=C(CO)C1 | 79 ± 1 |
| C=C=CC(C)Cl.C=O | 87 ± 1 |

**CCC(=CN(C)O)CC**

| product | barrier (kcal/mol) |
|---|---|
| C/C=C(/C=N/C)CC.O | 44 ± 1 |
| CCC(=C=NC)CC.O | 83 ± 1 |
| C.CCC(=CN=O)CC | 109 ± 1 |

**CC(CO)C1=C(O)N1CO**

| product | barrier (kcal/mol) |
|---|---|
| C=N/C(O)=C(\O)C(C)CO | 13 ± 1 |
| C=O.C[C@@H](CO)[C@H]1N=C1O | 14 ± 1 |
| CC(CO)/C([C]O)=N\CO | 19 ± 1 |
| C=O.CC=C=C(O)NCO | 21 ± 1 |
| C[C@@H](CO)[C@@H]1C(=O)N1CO | 41 ± 1 |
| C[C@@H](CO)[C@@H]1[C-](O)/[N+]1=C/O | 50 ± 1 |

**C=CC(C)(Br)P1CN(C)C1**

| product | barrier (kcal/mol) |
|---|---|
| Br.C=C=C(C)P1CN(C)C1 | 45 ± 1 |
| C/C=C(/C)Br.CN1C=PC1 | 48 ± 1 |
| C=CC(C)(Br)P=C.C=NC | 62 ± 2 |